[1,4] hydrogen shift, calculated (gas phase, electronic energies; closed-shell steps only; from a machine-learned potential)

barrier, reaction energy in kcal/mol
- NC=C=C=NN → [NH-]C=C=CN=[NH2+]: 64.5 ± 0.4, 40.5 ± 2.0
- CNN=C=C(C)C(C)C → C/N=N/[C]C(C)C(C)C: 59.4 ± 0.6, 10.3 ± 0.6
- CCC(CC)=NN=S → C/C=C(CC)\N=[NH+]\[S-]: 33.2 ± 0.6, 3.5 ± 0.6
- BN1CCC(Cl)=C1S → [BH3-][N+]1=C(S)C(Cl)=CC1: 67.6 ± 0.6, 18.9 ± 0.6
- CO/C(OS)=C(\F)SOS → CO/C(=[O+]/[S-])C(F)SOS: 23.8 ± 0.7, 5.4 ± 0.7
- NC=C=C=NN → N=N[C]/C=C/N: 52.8 ± 0.4, -4.9 ± 0.4
- CC(=O)NCC(=O)[O-] → C/C([O-])=N/CC(=O)O: 11.2 ± 0.6, 9.3 ± 0.6
- C=CC(=S)C#N → C=C=C([S-])C#[NH+]: 96.3 ± 2.0, 83.5 ± 2.0
- C#CN(N)C=C=C → C#C[N+](=N)[CH-]C=C: 33.5 ± 0.5, -0.9 ± 0.5
- CN(N)C#CCO → C[N+](=N)/[C-]=C/CO: 59.0 ± 0.5, 12.2 ± 0.5